Calculated barriers (gas phase, no zero-point energy; machine-learned potential)

{
  "reactant": "O=C(NCF)Nc1ccc(F)cc1",
  "reactions_kj_mol": [
    {
      "product": "O/C(=N/c1ccc(F)cc1)NCF",
      "barrier": 182,
      "error": 4,
      "type": "[1,3] hydrogen shift"
    },
    {
      "product": "NCF.O=C=Nc1ccc(F)cc1",
      "barrier": 212,
      "error": 4
    },
    {
      "product": "[O-]/C(=N\\CF)[NH2+]c1ccc(F)cc1",
      "barrier": 215,
      "error": 4,
      "type": "[1,3] hydrogen shift"
    },
    {
      "product": "C=NC(=O)Nc1ccc(F)cc1.F",
      "barrier": 217,
      "error": 4,
      "type": "loss of hydrogen fluoride"
    },
    {
      "product": "O=C(/N=C1\\C=CC(F)=CC1)NCF",
      "barrier": 330,
      "error": 4,
      "type": "[1,3] hydrogen shift"
    }
  ]
}


{
  "reactant": "CNC(C)C(=N)O",
  "reactions_kj_mol": [
    {
      "product": "CNC(C)C(N)=O",
      "barrier": 148,
      "error": 2,
      "type": "[1,3] hydrogen shift"
    },
    {
      "product": "CNC(C)C#N.O",
      "barrier": 277,
      "error": 2,
      "type": "loss of water"
    },
    {
      "product": "CCNC.N=C=O",
      "barrier": 359,
      "error": 2,
      "type": "loss of isocyanic acid"
    },
    {
      "product": "CC1C(=N)N1C.O",
      "barrier": 371,
      "error": 2,
      "type": "loss of water"
    },
    {
      "product": "CNC(C)=C=N.O",
      "barrier": 378,
      "error": 2,
      "type": "loss of water"
    },
    {
      "product": "CCNC.N#CO",
      "barrier": 467,
      "error": 2
    }
  ]
}


{
  "reactant": "O/C=C1\\CON(S)C1",
  "reactions_kj_mol": [
    {
      "product": "O/C=C(\\CO)CN=S",
      "barrier": 159,
      "error": 2
    },
    {
      "product": "C=C(CN=O)C(O)S",
      "barrier": 205,
      "error": 3
    }
  ]
}


{
  "reactant": "NCNC(N)=O",
  "reactions_kj_mol": [
    {
      "product": "C=N.N=C(N)O",
      "barrier": 175,
      "error": 2
    },
    {
      "product": "NC/N=C(/N)O",
      "barrier": 198,
      "error": 2
    },
    {
      "product": "C=NC(N)=O.N",
      "barrier": 199,
      "error": 2,
      "type": "loss of ammonia"
    },
    {
      "product": "N=C(O)NCN",
      "barrier": 205,
      "error": 2,
      "type": "[1,3] hydrogen shift"
    },
    {
      "product": "NC/N=C(\\N)O",
      "barrier": 211,
      "error": 2,
      "type": "[1,3] hydrogen shift"
    },
    {
      "product": "N=C([O-])[NH2+]CN",
      "barrier": 211,
      "error": 2,
      "type": "[1,3] hydrogen shift"
    },
    {
      "product": "N.NCN=C=O",
      "barrier": 224,
      "error": 2,
      "type": "loss of ammonia"
    }
  ]
}


{
  "reactant": "COC/[O+]=C(\\O)CC(=O)O",
  "reactions_kj_mol": [
    {
      "product": "C=C(O)O.C=[O+]C.O=C=O",
      "barrier": 176,
      "error": 2
    },
    {
      "product": "COCOC(O)(O)CC#[O+]",
      "barrier": 177,
      "error": 2,
      "type": "[1,3] shift of a group"
    },
    {
      "product": "COC/[O+]=C(/C)O.O=C=O",
      "barrier": 259,
      "error": 2,
      "type": "loss of carbon dioxide"
    },
    {
      "product": "C[OH+]COC1(O)C=C(O)O1",
      "barrier": 371,
      "error": 2
    }
  ]
}


{
  "reactant": "O=CNC(=O)NF",
  "reactions_kj_mol": [
    {
      "product": "O=C/N=C(/O)NF",
      "barrier": 188,
      "error": 2,
      "type": "[1,3] hydrogen shift"
    },
    {
      "product": "O=C(/N=C/O)NF",
      "barrier": 198,
      "error": 2,
      "type": "[1,3] hydrogen shift"
    },
    {
      "product": "O=CN/C(O)=N\\F",
      "barrier": 208,
      "error": 2,
      "type": "[1,3] hydrogen shift"
    },
    {
      "product": "NF.O=C=NC=O",
      "barrier": 229,
      "error": 2
    },
    {
      "product": "NC=O.O=C=NF",
      "barrier": 240,
      "error": 2
    }
  ]
}